Calculated barriers (electronic energies, gas phase; closed-shell steps only; ±0.03 eV)

product, barrier (eV)

N#CC(NOC(F)(F)F)C(=O)O
N#CC(=N)C(=O)O.OC(F)(F)F	2.30
N=C=CNOC(F)(F)F.O=C=O	2.31  (loss of carbon dioxide)
N#CC(NOC(F)(F)F)=C(O)O	3.14  ([1,3] hydrogen shift)
N#CCNOC(F)(F)F.O=C=O	3.19  (loss of carbon dioxide)
N#CC(=C=O)NOC(F)(F)F.O	3.23  (loss of water)
N#CNC(OC(F)(F)F)C(=O)O	3.58

C=CCNC(S)C(=O)O
C=CC[NH2+]C([S-])C(=O)O	1.19  ([1,3] hydrogen shift)
C=CC/N=C/C(=O)O.S	1.97  (loss of hydrogen sulfide)
C[C@@H]1CN[C@H](C(=O)O)S1	2.14
C[C@@H]1CN[C@@H](C(=O)O)S1	2.49
C=CCN1C(S)C1(O)O	2.78
C=CCNC=S.O=CO	3.20  (loss of formic acid)
C=CCNC(S)=C(O)O	3.32  ([1,3] hydrogen shift)